Calculated barriers for different R in [R]C1=CC(=O)OC1=O with hydroxylamine (gas phase, electronic energies; relative to separate molecules; lowest routes found; ±3 kJ/mol)

R = propargyl: C#CCC1=CC(=O)OC1=O.NO → C#CC/C(=C/C(=O)O)C(=O)NO

| R | barrier (kJ/mol) | reaction energy (kJ/mol) |
|---|---|---|
| acetyl | 80 | -63 |
| H | 95 | -46 |
| chloro | 97 | -50 |
| bromo | 93 | -59 |
| propargyl | 107 | -51 |